Lowest calculated barriers found (electronic energies, gas phase; reactants and products apart; ±0.7 kcal/mol)

# O=C(Cl)C(F)=S.OC1[BH2-][SH+]1
* O=C(Cl)C=S.OC(S)BF, reaction energy -43.2 kcal/mol, Ea = 27.9 kcal/mol